Partners for C/C=C\C#N: lowest calculated barriers found (gas phase, no zero-point energy; relative to separate molecules)

| partner | products | barrier (kcal/mol) | reaction energy (kcal/mol) |
|---|---|---|---|
| vinyl alcohol | C/C=C\C(=N)CC=O | 24.6 ± 0.6 | -11.5 ± 0.6 |
| methanethiol | CCC(C#N)SC | 47.9 ± 2.1 | -19.6 ± 0.5 |
| furan | C[C@H]1C=C=N[C@@H]2C=CO[C@H]12 | 41.2 ± 0.7 | 30.3 ± 0.7 |
| 2-methoxybutadiene | COC1=CC[C@H](C#N)[C@H](C)C1 | 23.3 ± 0.8 | -43.0 ± 0.8 |
| N,N-dimethylvinylamine | C=C[C@H](C#N)[C@H](C)N(C)C | 31.8 ± 0.7 | -14.0 ± 0.7 |
| hydrogen cyanide | C=CC(C#N)C=N | 39.2 ± 0.5 | -2.6 ± 0.5 |